Calculated relative energies of isomers, kJ/mol (gas phase, electronic energies; best shapes found)

| isomer | energy |
|---|---|
| CC(=O)OCc1ccco1 | 0 |
| CC(=O)O/C=C\C=C/C=O | 65 ± 2 |
| C=C1OC=CC1OC(C)=O | 65 ± 2 |
| CC(=O)O/C=C1/C=CCO1 | 67 ± 2 |
| C=C(O)OCc1ccco1 | 117 ± 2 |
| C=C1OC[C@H]2OC=C[C@@H]2O1 | 202 ± 2 |
| O=C1C[C@H]2C=C[C@H](CO1)O2 | 310 ± 2 |

---

| isomer | energy |
|---|---|
| CCC(=N)C(C)SCOC | 0 |
| CC/C(N)=C(\C)SCOC | 1 ± 3 |
| COCSC(C)C1(N)CC1 | 62 ± 3 |

---

| isomer | energy |
|---|---|
| C#C/N=C(/N=O)N=C=O | 0 |
| O=c1onc2n1C=C=N2 | 24 ± 9 |
| O=NC1=NC(=O)C=C=N1 | 58 ± 9 |
| O=NC1=NC(=O)C2=CN21 | 229 ± 9 |

---

| isomer | energy |
|---|---|
| C=C1SCC=CC1C | 0 |
| C=C[C@H]1CC(=S)[C@@H]1C | 71 ± 2 |
| C=C[C@H]1CC(=S)[C@H]1C | 79 ± 2 |
| CC1=[S+][CH-]C=CC1C | 84 ± 2 |
| C[C@H]1[C@H]2[C@@H]3CS[C@@]21C3 | 225 ± 2 |

---

| isomer | energy |
|---|---|
| C=C(C)C(=O)C(C)=O | 0 |
| CC(=O)C1=C(C)CO1 | 95 ± 1 |
| C=C1O/C1=C(\C)CO | 222 ± 1 |

---

| isomer | energy |
|---|---|
| CC1NC(P)=NCO1 | 0 |
| CC1NC(=P)NCO1 | 15 ± 2 |
| C/C=N/C(P)=N\CO | 68 ± 2 |
| C=CN/C(P)=N\CO | 85 ± 2 |